Computed reactions, easiest found (gas phase, no zero-point energy; relative to separate molecules; ±4 kJ/mol)

reaction, barrier, reaction energy (kJ/mol)
C=C/N=N/C.Cn1[nH]occ(C=O)o1 -> CN1NO[C@H]2CC=NN(C)[C@@]2(C=O)O1 | 101 | -140
C=C/N=N/C.Cn1[nH]occ(C=O)o1 -> C=CN(N=C)C1(C=O)CONN(C)O1 | 187 | -42
C#CN1OC1N.CCCP1=CN=NC=1 -> CCCP1[C@H]2C=C(N3O[C@H]3N)[C@@H]1N=N2 | 84 | -191